Easiest computed reactions found for N#C/C=C/CC(=O)O, by partner (electronic energies, gas phase; relative to separate molecules; ±0.03 eV)

barrier and reaction energy in eV
methyl azide → CN1N=N[C@H](CC(=O)O)[C@H]1C#N   0.72   -1.10
hydrogen bromide → N#C/C=C/CC(O)(O)Br   0.96   0.17
hydrogen cyanide → N#CC(C=N)/C=C/C(=O)O   1.45   -0.26
pyridine → O=C(O)C/C=C/C1=N[C@H]2C=C[C@@H]1C=N2   1.81   0.61
phosphine → N#CCC(P)CC(=O)O   1.85   -1.03
methanethiol → CSC(C=C=N)CC(=O)O   1.87   0.14